Easiest reactions found, calculated (gas phase, electronic energies; products apart; closed-shell steps only)

Reactant: C#CC1CCC=C1F
Product: C=C1[C@@H]2CC=C[C@]12F
Reaction energy: 23 ± 2 kJ/mol
Barrier: 225 ± 2 kJ/mol

Reactant: C#CC1CCC=C1F
Product: C#C[C@@]12CC[C@@H]1[C@@H]2F
Reaction energy: 110 ± 2 kJ/mol
Barrier: 315 ± 9 kJ/mol

Reactant: C#CC1CCC=C1F
Product: C=C1[C@@H]2C(F)=CC[C@H]12
Reaction energy: 14 ± 2 kJ/mol
Barrier: 345 ± 9 kJ/mol

Reactant: C#CC1CCC=C1F
Product: C#CC1=C=CCC1.F
Reaction energy: 282 ± 2 kJ/mol
Barrier: 449 ± 2 kJ/mol

Reactant: C#CC(=C/O)/N=C(/C)C#N
Product: C#CC1=NC(C)(C#N)OC1
Reaction energy: -18 ± 3 kJ/mol
Barrier: 315 ± 3 kJ/mol

Reactant: C#CC(=C/O)/N=C(/C)C#N
Product: C#CN=C=C(C)N=C=CO
Reaction energy: 253 ± 3 kJ/mol
Barrier: 376 ± 3 kJ/mol

Reactant: CC1(Br)N2CCP1CO2
Product: C=O.CC1(Br)N2CCP21
Reaction energy: 58 ± 3 kJ/mol
Barrier: 171 ± 9 kJ/mol

Reactant: CC1(Br)N2CCP1CO2
Product: C=NC(C)(Br)P=C.C=O
Reaction energy: 65 ± 3 kJ/mol
Barrier: 298 ± 3 kJ/mol

Reactant: CC1(Br)N2CCP1CO2
Product: C[C@@]1(Br)N[C@H]2CP1CO2
Reaction energy: -153 ± 3 kJ/mol
Barrier: 313 ± 3 kJ/mol

Reactant: CCCOC(=O)Cl
Product: C=CC.O=C(O)Cl
Reaction energy: 71 ± 2 kJ/mol
Barrier: 206 ± 2 kJ/mol

Reactant: CCCOC(=O)Cl
Product: Cl.O=C1CCCO1
Reaction energy: 5 ± 2 kJ/mol
Barrier: 279 ± 2 kJ/mol

Reactant: CCCOC(=O)Cl
Product: OC1(Cl)CCCO1
Reaction energy: 17 ± 2 kJ/mol
Barrier: 369 ± 2 kJ/mol